Easiest reactions found, calculated (electronic energies, gas phase; reactants and products apart)

Reactions of C#C/C(N)=C/N.C[C@@H](F)[C@H]1CN1

| product | reaction energy (kcal/mol) | barrier (kcal/mol) | kind |
|---|---|---|---|
| C=C(/C(N)=C/N)N1C[C@@H]1[C@@H](C)F | -36.1 ± 0.8 | 51.3 ± 0.8 | addition |

* * *

Reactions of CCC(N)CF.S=C=C1NP1

| product | reaction energy (kcal/mol) | barrier (kcal/mol) | kind |
|---|---|---|---|
| CCC(CF)[NH2+]/C([S-])=C1\NP1 | -8.6 ± 0.8 | 6.4 ± 0.8 | addition |
| CC[C@@H](CF)[NH2+][C@@]1([C-]=S)NP1 | 19.3 ± 0.8 | 26.0 ± 0.8 | addition |
| C[C@@H]([C@H](N)CF)[C@@]1(C=S)NP1 | -39.7 ± 0.8 | 44.2 ± 2.2 | addition |

* * *

Reactions of C=CNC(C)(C)C(C)N

| product | reaction energy (kcal/mol) | barrier (kcal/mol) | kind |
|---|---|---|---|
| C=C(C)C(C)N.CC=N | 16.4 ± 0.6 | 53.9 ± 0.7 |  |
| C/C=N/C(C)(C)C(C)N | -4.4 ± 0.6 | 61.8 ± 0.6 | [1,3] hydrogen shift |
| C=CNC(C)(C)C=C.N | 17.7 ± 0.6 | 71.8 ± 0.6 | loss of ammonia |
| C=C(C)C(C)N.C=CN | 19.4 ± 0.6 | 75.2 ± 0.6 |  |
| C[C@@H]1C[C@@H](N)C(C)(C)N1 | -14.7 ± 0.6 | 79.1 ± 2.1 |  |
| C=CN=C(C)C.CCN | 18.9 ± 0.6 | 99.2 ± 0.6 |  |
| C.C=C/N=C(\C)C(C)N | 13.9 ± 0.6 | 102.1 ± 0.7 | loss of methane |